Reactions found by calculation (gas phase, electronic energies; reactants and products apart; closed-shell steps only; machine-learned potential)

reactant: C[C@@H]1S[C@@]1(C)C1=C[CH2:1][CH2:2]1
product: C[C@@H]1S[C@@]1(C)C(C=[CH2:1])=[CH2:2]
bonds: broken C1-C2
barrier: 37 ± 1 kcal/mol
reaction energy: -7 ± 1 kcal/mol

reactant: C[C@@H:1]1S[C@@:2]1(C)C1=CCC1
product: C/[CH:1]=[S+]\[C-:2](C)C1=CCC1
bonds: broken C1-C2
barrier: 54 ± 1 kcal/mol
reaction energy: 35 ± 1 kcal/mol

reactant: C[C@@H]1[S:1][C@@:2]1(C)C1=C[CH2:3]C1
product: CC([SH:1])/[C:2](C)=C1\C=[CH:3]C1
bonds: broken S1-C2, C3-H4; formed S1-H4
barrier: 57 ± 1 kcal/mol
reaction energy: 5 ± 1 kcal/mol

reactant: C[C@]1(C2=CCC2)[C@H:2]([CH3:1])[S:3]1
product: CC(C1=CCC1)([CH:2]=[CH2:1])[SH:3]
bonds: broken C1-H4, C2-S3; formed S3-H4
barrier: 63 ± 1 kcal/mol
reaction energy: 9 ± 1 kcal/mol

reactant: C[C@@H:1]1[S:2][C@@:3]1(C)C1=[CH:4]CC1
product: C[C:1](=[S:2])[C:3](C)=C1CC[CH2:4]1
bonds: broken C1-H5, S2-C3; formed C4-H5
barrier: 66 ± 2 kcal/mol
reaction energy: -4 ± 1 kcal/mol

reactant: C/C(C=[CH2:1])=[C:2](\ON)C(C)C
product: CC1=C[CH2:1][C:2]1(ON)C(C)C
bonds: formed C1-C2
barrier: 37 ± 1 kcal/mol
reaction energy: 5 ± 1 kcal/mol

reactant: C/C(C=[CH2:1])=C(\ON)[CH:2](C)C
product: C/C(=C/[CH3:1])C(ON)=[C:2](C)C
bonds: broken C2-H3; formed C1-H3
barrier: 38 ± 1 kcal/mol
reaction energy: -3 ± 1 kcal/mol

reactant: C/C(C=[CH2:1])=[C:2](\O[NH2:3])C(C)C
product: C/C(=C/[CH3:1])[C:2]1(C(C)C)O[NH:3]1
bonds: broken N3-H4; formed C1-H4, C2-N3
barrier: 76 ± 1 kcal/mol
reaction energy: -2 ± 1 kcal/mol

reactant: CC[CH:1](CCN)[NH:2][OH:3]
product: CC[C:1](CCN)=[NH:2].[OH2:3]
bonds: broken C1-H4, N2-O3; formed O3-H4
barrier: 63 ± 1 kcal/mol
reaction energy: -29 ± 1 kcal/mol

reactant: CCC(NO)[CH2:1][CH2:2][NH2:3]
product: CCC(NO)[CH:1]=[CH2:2].[NH3:3]
bonds: broken C1-H4, C2-N3; formed N3-H4
barrier: 66 ± 1 kcal/mol
reaction energy: 14 ± 1 kcal/mol

reactant: CC[CH:1]([CH2:2]CN)[NH:3][OH:4]
product: CC[CH:1]([NH:3][CH2:2]CN)[OH:4]
bonds: broken C1-C2, N3-O4; formed C1-O4, C2-N3
barrier: 84 ± 1 kcal/mol
reaction energy: -32 ± 1 kcal/mol

reactant: O=NC(=O)OC1(Cl)[O:1][O:2][S:3]1
product: O=NC(=O)OC1(Cl)[O:1][S:3]1=[O:2]
bonds: broken O1-O2; formed O1-S3
barrier: 11 ± 2 kcal/mol
reaction energy: -62 ± 2 kcal/mol

reactant: O=N[C:1](=O)[O:2][C:3]1([Cl:4])OOS1
product: O1O[C:3](=[O:2])S1.O=N[C:1](=O)[Cl:4]
bonds: broken C1-O2, C3-Cl4; formed C1-Cl4
barrier: 28 ± 2 kcal/mol
reaction energy: -12 ± 2 kcal/mol

reactant: N[C@]12C[C@H]1C[CH2:3][C@@H:1]([Br:2])C2
product: N[C@]12C[C@H]1C[CH:3]=[CH:1]C2.[BrH:2]
bonds: broken C1-Br2, C3-H4; formed Br2-H4
barrier: 50 ± 1 kcal/mol
reaction energy: 20 ± 1 kcal/mol

reactant: N[C@]12C[C@H]1CC[C@@H:2]([Br:3])[CH2:1]2
product: N[C@]12C[C@H]1CC[CH:2]=[CH:1]2.[BrH:3]
bonds: broken C1-H4, C2-Br3; formed Br3-H4
barrier: 53 ± 1 kcal/mol
reaction energy: 20 ± 1 kcal/mol

reactant: Br[C@@H]1CC[C@H]2[C@@:2]([NH2:1])(C1)[CH2:3]2
product: Br[C@@H]1CC[C@H]([CH3:3])[C:2](=[NH:1])C1
bonds: broken N1-H4, C2-C3; formed C3-H4
barrier: 62 ± 2 kcal/mol
reaction energy: -16 ± 1 kcal/mol

reactant: Br[C@@H]1CC[C@H]2[C@@]([NH2:1])(C1)[CH2:2]2
product: Br[C@@H]1CC[C@H]2[C@@]([NH3+:1])(C1)[CH-:2]2
bonds: broken C2-H3; formed N1-H3
barrier: 76 ± 1 kcal/mol
reaction energy: 72 ± 1 kcal/mol

reactant: Br[C@@H]1CC[C@@H:2]2C[C@]2([NH2:1])C1
product: Br[C@@H]1CC[C-:2]2C[C@]2([NH3+:1])C1
bonds: broken C2-H3; formed N1-H3
barrier: 76 ± 1 kcal/mol
reaction energy: 73 ± 1 kcal/mol

reactant: N[C@@:1]12C[C@H](Br)CC[C@@H:2]1[CH2:3]2
product: N[C:1]1=[CH:3][CH2:2]CCC(Br)C1
bonds: broken C1-C2, C3-H4; formed C2-H4
barrier: 83 ± 1 kcal/mol
reaction energy: -9 ± 1 kcal/mol

reactant: N=[N:1][CH:2]1CN[CH2:3]1
product: N=[N+:1]1[CH-:2]CN[CH2:3]1
bonds: broken C2-C3; formed N1-C3
barrier: 49 ± 2 kcal/mol
reaction energy: -5 ± 1 kcal/mol

reactant: N=N[CH:1]1CN[CH2:2]1
product: [NH-]/N=[CH:1]/C[NH+]=[CH2:2]
bonds: broken C1-C2
barrier: 49 ± 2 kcal/mol
reaction energy: 40 ± 2 kcal/mol

reactant: C1N[CH2:3][CH:2]1N=[NH:1]
product: C1N[CH2:3][NH:1]N=[CH:2]1
bonds: broken C2-C3; formed N1-C3
barrier: 50 ± 1 kcal/mol
reaction energy: -27 ± 1 kcal/mol

reactant: C1NC[CH:2]1N=[NH:1]
product: C1NC[C-:2]1[N+]#[N:1].[H:3][H:4]
bonds: broken N1-H3, C2-H4; formed H3-H4
barrier: 58 ± 1 kcal/mol
reaction energy: 35 ± 1 kcal/mol

reactant: C1NC[CH:3]1[N:2]=[NH:1]
product: C1NC[CH2:3]1.[N:1]#[N:2]
bonds: broken N1-H4, N2-C3; formed C3-H4
barrier: 60 ± 2 kcal/mol
reaction energy: -53 ± 1 kcal/mol

reactant: CCS[PH:1]CC.O[C@@:2]12NC[C@@H]1[NH:3]2
product: CCS[PH:1]1(CC)[C:2]2(O)NCC2[NH:3]1
bonds: broken C2-N3; formed P1-C2, P1-N3
barrier: 25 ± 1 kcal/mol
reaction energy: -19 ± 1 kcal/mol

reactant: C1=C(N=[CH2:1])[CH:2]1[F:3].C[NH:4]C1=[CH:5]C1O
product: C/[N:4]=C1\[C@H](O)[C@@H:5]1[CH2:1]N=C1C=[CH:2]1.[FH:3]
bonds: broken C2-F3, N4-H6; formed C1-C5, F3-H6
barrier: 3 ± 1 kcal/mol
reaction energy: -18 ± 1 kcal/mol